Lowest calculated barriers found (electronic energies, gas phase; products apart; closed-shell steps only)

Reactions of C[C@]12CN[C@@]1(C)OC2
  C=C(C)CNC(C)=O   energy change -161 ± 2 kJ/mol; activation energy 151 ± 3 kJ/mol
  C=O.CC1=C(C)NC1   energy change 84 ± 2 kJ/mol; activation energy 152 ± 2 kJ/mol
  CN1[C@@]2(C)OC[C@@]12C   energy change 56 ± 2 kJ/mol; activation energy 453 ± 9 kJ/mol

Reactions of CSOC1OCN1O
  C=NO.CSOC=O   energy change -62 ± 2 kJ/mol; activation energy 177 ± 2 kJ/mol
  C=O.CSO/C=N\O   energy change 18 ± 2 kJ/mol; activation energy 188 ± 2 kJ/mol
  C=O.CSO/C=N/O   energy change 21 ± 2 kJ/mol; activation energy 197 ± 2 kJ/mol
  C=S.OC1OCN1O   energy change 30 ± 2 kJ/mol; activation energy 250 ± 2 kJ/mol
  COC(N=O)OSC   energy change 31 ± 2 kJ/mol; activation energy 427 ± 2 kJ/mol

Reactions of CC#CC(=O)[SiH2]C
  CC#C[SiH2]C.[C-]#[O+]   energy change -52 ± 2 kJ/mol; activation energy 189 ± 2 kJ/mol
  C[SiH2]C1=C(C)C1=O   energy change -9 ± 2 kJ/mol; activation energy 221 ± 9 kJ/mol
  C=[SiH2].CC=C=C=O   energy change 214 ± 2 kJ/mol; activation energy 230 ± 2 kJ/mol
  CC#C[C@H]1O[Si@H]1C   energy change -25 ± 2 kJ/mol; activation energy 232 ± 2 kJ/mol
  C[C@H]1C(=C=O)[Si@@H]1C   energy change -43 ± 2 kJ/mol; activation energy 244 ± 2 kJ/mol
  CC#C/C(O)=[SiH]\C   energy change 103 ± 2 kJ/mol; activation energy 253 ± 2 kJ/mol
  C=C=C=C(O)[SiH2]C   energy change 51 ± 2 kJ/mol; activation energy 256 ± 2 kJ/mol

Reactions of CCC(C/C(O)=C(\O)F)SC
  CC[C@H](C[C@@H](O)C(=O)F)SC   energy change -81 ± 3 kJ/mol; activation energy 152 ± 3 kJ/mol
  CC[C@H](C[C@H](O)C(=O)F)SC   energy change -85 ± 3 kJ/mol; activation energy 272 ± 3 kJ/mol
  C/C=C\SC.C=C(O)C(O)F   energy change 84 ± 3 kJ/mol; activation energy 273 ± 3 kJ/mol
  C=C(O)C(=O)F.CCCSC   energy change -4 ± 3 kJ/mol; activation energy 277 ± 3 kJ/mol
  CCC(C=C=C(O)F)SC.O   energy change 142 ± 3 kJ/mol; activation energy 380 ± 3 kJ/mol

Reactions of C[C@H](Cl)O/C=N/[C@@H]1CO1
  CC(Cl)O/C=N/CC=O   energy change -71 ± 3 kJ/mol; activation energy 238 ± 3 kJ/mol
  CC(=O)/N=C/OC(C)Cl   energy change -142 ± 3 kJ/mol; activation energy 267 ± 9 kJ/mol

Reactions of C#C[C@H]1C(=S)C(=O)[C@@H]1C
  CC1C=C=COC1=C=S   energy change 126 ± 3 kJ/mol; activation energy 218 ± 3 kJ/mol
  C=C=CC(=S)C(=O)C=C   energy change -30 ± 3 kJ/mol; activation energy 270 ± 3 kJ/mol

Reactions of NCC1C=C(S)N=CC1
  SC1=N[C@H]2C[C@H](CN2)C1   energy change -54 ± 3 kJ/mol; activation energy 156 ± 3 kJ/mol
  SC1=C[C@H]2CN[C@H](C2)N1   energy change -38 ± 3 kJ/mol; activation energy 169 ± 3 kJ/mol
  NCC1C=CN=C(S)C1   energy change -21 ± 3 kJ/mol; activation energy 176 ± 3 kJ/mol
  NCC1=CC(S)=NCC1   energy change -20 ± 3 kJ/mol; activation energy 182 ± 3 kJ/mol
  NCC1CC=CC(S)=N1   energy change -22 ± 3 kJ/mol; activation energy 203 ± 3 kJ/mol
  NCC1CC=NC(=S)C1   energy change -17 ± 3 kJ/mol; activation energy 213 ± 3 kJ/mol

Reactions of CC(Cl)N=S
  C/C(Cl)=[NH+]/[S-]   energy change -47 ± 8 kJ/mol; activation energy 179 ± 8 kJ/mol
  CC1SN1Cl   energy change 56 ± 8 kJ/mol; activation energy 208 ± 8 kJ/mol
  C/C(Cl)=N\S   energy change -81 ± 8 kJ/mol; activation energy 223 ± 8 kJ/mol
  CS/N=C/Cl   energy change -64 ± 8 kJ/mol; activation energy 245 ± 9 kJ/mol

Reactions of C[C@H]1O[C@]1(C)[C@@](C)(F)CF
  C=C[C@](C)(O)[C@@](C)(F)CF   energy change -26 ± 3 kJ/mol; activation energy 260 ± 3 kJ/mol
  C=C([C@@H](C)O)[C@@](C)(F)CF   energy change -24 ± 3 kJ/mol; activation energy 265 ± 3 kJ/mol
  CC(=O)[C@H](C)[C@@](C)(F)CF   energy change -100 ± 3 kJ/mol; activation energy 271 ± 9 kJ/mol

Reactions of C=C(CC(N)NC)C(=O)O
  C=C1CC(NC)NC1(O)O   energy change 48 ± 3 kJ/mol; activation energy 187 ± 3 kJ/mol
  C=C(CC=N)C(=O)O.CN   energy change 73 ± 3 kJ/mol; activation energy 219 ± 3 kJ/mol
  C=C(C/C=N/C)C(=O)O.N   energy change 50 ± 3 kJ/mol; activation energy 258 ± 3 kJ/mol

Reactions of CCC[C@H](C)[C@@H](S)C(C)C
  CCCC(C)C=C(C)C.S   energy change 67 ± 3 kJ/mol; activation energy 280 ± 3 kJ/mol
  CCC.CCCC(C)C=S   energy change 79 ± 3 kJ/mol; activation energy 321 ± 3 kJ/mol
  C=C.CC(C)C(S)C(C)C   energy change 97 ± 3 kJ/mol; activation energy 487 ± 3 kJ/mol

Reactions of CC(C=C=O)C(C)(C)O
  CC1CC(=O)OC1(C)C   energy change -145 ± 2 kJ/mol; activation energy 194 ± 2 kJ/mol
  C/C=C/C=O.CC(C)=O   energy change 29 ± 2 kJ/mol; activation energy 239 ± 2 kJ/mol
  C/C=C\C=O.CC(C)=O   energy change 39 ± 2 kJ/mol; activation energy 245 ± 2 kJ/mol
  C[C@H]1CC(=O)C[C@@]1(C)O   energy change -95 ± 2 kJ/mol; activation energy 272 ± 2 kJ/mol
  C[C@H]1CC(=O)C[C@]1(C)O   energy change -91 ± 2 kJ/mol; activation energy 278 ± 2 kJ/mol
  C=C(C)C(C)C=C=O.O   energy change 65 ± 2 kJ/mol; activation energy 284 ± 2 kJ/mol
  C/C=C\C=O.C=C(C)O   energy change 85 ± 2 kJ/mol; activation energy 290 ± 2 kJ/mol
  CC(C)=C(C)C=C=O.O   energy change 47 ± 2 kJ/mol; activation energy 294 ± 2 kJ/mol
  C#CO.C=CC(C)(C)O   energy change 241 ± 2 kJ/mol; activation energy 299 ± 2 kJ/mol